Substituent effects on [R]C(O)CS (loss of water), calculated (gas phase, no zero-point energy; products apart; closed-shell steps only; lowest routes found; from a machine-learned potential, ±0.5 kcal/mol)

R = aminomethyl: NCC(O)CS → NC/C=C/S.O

| R | barrier (kcal/mol) | reaction energy (kcal/mol) |
|---|---|---|
| ethyl | 69 | 15 |
| 2-furyl | 70 | 10 |
| aminomethyl | 70 | 17 |
| dihydroxyboryl | 71 | 8 |
| methoxymethyl | 73 | 15 |